Isomers, calculated energies in kcal/mol (gas phase, no zero-point energy; best shapes found; ±0.7 kcal/mol)

isomer,energy
OC1(C2CC2)CCCC1,0
C=C(C)C1(CO)CCC1,15
C=CCC1(CO)CCC1,16
OCC1(C2CC2)CCC1,22

isomer,energy
C[C@@H]1[C@@H](C)N(C)C(=O)[C@@H]1C,0
C/C=C(\C)C(C)C(=O)NC,16
C/C=C(\C)C(C)/C(O)=N\C,31

isomer,energy
C/C(C=C=N)=N\C(O)=S,0
CC(=C=C=N)NC(O)=S,12
C/C(C#CN)=N\C(O)=S,15
C/C(C#CN)=[NH+]\C(=O)[S-],19
C=C(C#CN)/N=C(/O)S,25

isomer,energy
COC1=CC(C)(C)C(C)N=C1,0
COC1=CC(C)=CN(C)C1C,5
COC1=CN(C)C(C)C(C)=C1,10
COC1=CN(C)[C@@H](C)[C@@H]2C[C@H]12,21
COC1=C[C@@]2(C)C[C@H]2N(C)C1,22
C=C/C(C)=C\C(/C=N/C)OC,27